Computed reactions, easiest found (gas phase, electronic energies; products apart; closed-shell steps only)

product, barrier, reaction energy (kcal/mol)

Start: C=C/C(CC)=C(\C)C=O
C=CC(=C/C)/C(C)=C\O	34 ± 1	8 ± 1
C=C(C=O)/C(=C\C)CC	38 ± 1	1 ± 1
C=CC1(/C(C)=C\O)CC1	61 ± 1	18 ± 1
C/C=C(/CC)C(C)=C=O	74 ± 1	2 ± 1


Start: BrCN1CC1
C=NCCBr	58 ± 1	-12 ± 1
Br.C1C2CN12	60 ± 1	32 ± 1
CC/N=C/Br	70 ± 2	-15 ± 1


Start: NC[C@@](F)(Br)[C@H](N)F
NCC(F)(F)C(N)Br	44 ± 1	-4 ± 1
F.N=CC(F)(Br)CN	49 ± 1	16 ± 1
N[C@H](F)[C@](N)(F)CBr	50 ± 1	-5 ± 1
Br.N/C=C(/F)C(N)F	54 ± 1	24 ± 1
Br.N/C=C(\F)C(N)F	60 ± 1	18 ± 1
Br.NC/C(F)=C(/N)F	64 ± 1	26 ± 1
F.N/C=C(/Br)C(N)F	73 ± 1	12 ± 1


Start: CC[C@@H](C[SiH3])[C@H](C)N
CC[C@@H](C)[C@H](C)N[SiH3]	61 ± 1	-13 ± 1
C=CC(CC)C[SiH3].N	74 ± 1	16 ± 1
CCC(CC)C[SiH2]N	82 ± 1	-27 ± 1
CC=N.CCCC[SiH3]	101 ± 1	17 ± 1


Start: C[C@@H]1C[C@@](O)([C@H](C)F)C1=N
C=CF.CC1CC(O)=C1N	63 ± 1	36 ± 1
C[C@H](F)C1=C[C@@H](C)C1=N.O	77 ± 1	17 ± 1
CC(C)C(=N)C(=O)C(C)F	79 ± 1	-10 ± 1
CCC[C@](O)(C#N)[C@H](C)F	86 ± 1	-15 ± 1


Start: CCN1C(=O)C1(C)CCl
CC/N=C(\C)CCl.[C-]#[O+]	34 ± 1	-13 ± 1
CC/N=C(O)/C(C)=C/Cl	41 ± 1	-17 ± 1
CCNC(=O)/C(C)=C\Cl	46 ± 1	-29 ± 1
C/C=N/C(O)=C(\C)CCl	47 ± 1	-14 ± 1
CC/N=C(O)\C(C)=C\Cl	55 ± 1	-16 ± 1
C=C.CC1(CCl)N=C1O	60 ± 1	33 ± 1


Start: CC1=CCN=C1N=O
CC1=C(N=O)N=CC1	29 ± 2	-1 ± 2
Cc1cc[nH]c1N=O	31 ± 2	-23 ± 2


Start: C[C@@]12C=CNO[C@H]1C2
C/C(=C\C=N)CC=O	2 ± 1	-88 ± 1